Calculated relative energies of isomers, kJ/mol (gas phase, no zero-point energy; best shapes found; ±2 kJ/mol)

C[Si@@H](F)[C@@H]1CSC1=S < C=C(C(=S)S)[SiH](C)F < C[SiH](F)C(=C=S)CS
0, 21, 45